Computed reactions, easiest found (gas phase, no zero-point energy; reactants and products apart; closed-shell steps only; from a machine-learned potential)

reaction, reaction energy, barrier (kJ/mol)
FB(F)F.O=C=CC(F)(F)F>>O=C(F)C(B(F)F)C(F)(F)F  +23 ± 3  82 ± 3
FB(F)F.O=C=CC(F)(F)F>>FB(F)O/C(F)=C\C(F)(F)F  +3 ± 3  128 ± 3
FB(F)F.O=C=CC(F)(F)F>>FB(F)O/C(F)=C/C(F)(F)F  +13 ± 3  134 ± 3
FB(F)F.O=C=CC(F)(F)F>>F.O=C=C(B(F)F)C(F)(F)F  +88 ± 3  170 ± 3
C=C(CCO)C(O)ON>>C=C(C)C(O)ON.C=O  +82 ± 3  198 ± 3
C=C(CCO)C(O)ON>>C/C(=C\O)CCO.N=O  +131 ± 9  206 ± 3
C=C(CCO)C(O)ON>>C=C(C=O)CCO.NO  +46 ± 3  208 ± 3
CBC.COC=C=O>>COC[C]OB(C)C  -62 ± 2  74 ± 2
CBC.COC=C=O>>CBO/C(C)=C/OC  -245 ± 2  78 ± 2
O=C1CC=CC1.OC1=NOC1S>>O=C1CC[C@@H](N2O[C@@H](S)C2=O)C1  -134 ± 4  100 ± 4
O=C1CC=CC1.OC1=NOC1S>>O=C1CC=CC1.O=C1NOC1S  -33 ± 4  192 ± 4